Isomers by computed energy, kJ/mol (gas phase, no zero-point energy; best shapes found; machine-learned potential, ±3 kJ/mol)

isomer,energy
CC(C)(C)C(Cl)OCSC=O,0
CC(OCSC=O)C(C)(C)Cl,8
CC(C)(C)C(Cl)OCOC=S,27

isomer,energy
NC(CO)C(=O)CCl,0
N=C(CO)C(O)CCl,27
N[C@]1(CO)O[C@@H]1CCl,72

isomer,energy
C[SiH2]/C(C)=C(/SSC)C(C)=O,0
C[SiH2]C(C)(C)C1=C(O)CSS1,22
CSS[C@H]1C(=O)[Si@H](C)C1(C)C,27
C[SiH2]C(=O)C(SSC)=C(C)C,34
C[SiH2]C(C)(C)C(=C=O)SSC,38
CSS[C@]1(C=O)[Si@H](C)C1(C)C,62
C[SiH2]C(C)(C)C(=C=O)SCS,81

isomer,energy
N=CCCCNC=O,0
N=CCC(C=O)CN,58
N=CC[C@H]1CN[C@@H]1O,104

isomer,energy
CO/C=C(\F)C(N)=O,0
CO/C=C(\F)C(=N)O,51
N/C(O)=C(/F)C1CO1,125

isomer,energy
CO[C@]1(Br)NOC[C@@H]1C,0
COC1(Br)NOC1(C)C,47
C=C(C)C(Br)(NO)OC,49

isomer,energy
CCO/C(C)=C(/C)C(=O)F,0
CC1=C(F)O[C@H](C)O[C@@H]1C,9
CCO/C(F)=C(/C)C(C)=O,29

isomer,energy
C[C@H]1PC[C@]2(C)S[C@]12C,0
CC1=C(C)C(C)(S)CP1,8
C[C@H]1P2C[C@@](C)(S)[C@@]12C,67
C/C=C(\C)PCC(C)=S,82
CP/C(C)=C(/C)C(C)=S,87
CC(=P)/C(C)=C(/C)CS,110

isomer,energy
CN1COCCP1F,0
C/C=N/P(F)CCO,10
CCN1OCCP1F,121
CC/N=P(\F)=C/CO,164

isomer,energy
CC[Si](O)(OC)C1=CC1,0
C/C=C1\O[Si]1(CC)OC,7
C/C=C(O)/[Si](=C\C)OC,162